Retro-[4+2] cycloaddition, calculated reaction energy (gas phase, no zero-point energy; products apart; closed-shell steps only)

(reaction energy; kcal/mol)
- CC1CC=C=C(O)O1 → C#CC(=O)O.C=CC: -2.6 ± 0.3
- COC1=C(N)NN=CC1 → C#N.C=C(OC)C(=N)N: -3.8 ± 0.6
- CC1NOC=C(P)C1(C)C → CC(C)=C(P)C=O.CC=N: -9.8 ± 0.7
- CC1(CS)CC=NC(=S)O1 → C=CN=C=S.CC(=O)CS: 14.1 ± 0.7
- CC1CC=C(N)OC1 → C=CC.C=CC(N)=O: 14.7 ± 0.6
- O=NC12COC(=S)C1=C2F → C=O.O=NC1=C(F)C1=C=S: 45.4 ± 0.7
- CC1=NNCC(C)(O)O1 → C=C(C)O.CC(=O)N=N: 40.1 ± 0.6
- CSC1C=C(C)SC(=O)C1 → C=C=O.CS/C=C/C(C)=S: 45.0 ± 0.7
- NC12OCC1=CNCC2=O → C=C=O.N=CC1=C(N)OC1: 21.0 ± 0.7
- NC1=CCCSC1=O → C=CC(N)=C=O.C=S: 66.8 ± 0.6